Isomers, calculated energies in kcal/mol (gas phase, no zero-point energy; best shapes found; ±0.6 kcal/mol)

COCCC1CCCC1=O < CO[C@]12CCC[C@@H]1CCO2 < COC1=CCCC1CCO
0.0, 7.9, 10.6

CCC/C(CF)=N\C < C=C(CCCF)NC < CCC/C(CF)=N/C < CNC1(CF)CCC1
0.0, 0.5, 1.9, 8.6

N/N=C/C1(C(=O)O)CP1 < NN=C=C(CP)C(=O)O < [O-]/C(O)=C(/CP)C1=N[NH2+]1
0.0, 15.2, 37.3

CC1=CC(=N)CC1C < CC1=C(C)CC(N)=C1 < CC1=CC(N)=CC1C < CC1=CC(N)C=C1C < Cc1cc([NH3+])[cH-]c1C
0.0, 3.8, 4.8, 10.0, 45.2